Easiest reactions found, calculated (electronic energies, gas phase; products apart; ±0.6 kcal/mol)

From SC1=CCC1

| product | barrier (kcal/mol) | reaction energy (kcal/mol) |
|---|---|---|
| C=CC(=C)S | 34.3 | -8.5 |
| S=C1CCC1 | 50.7 | -6.0 |
| CCC=C=S | 67.1 | -6.4 |

From CC(C)C(CN)NCS

| product | barrier (kcal/mol) | reaction energy (kcal/mol) |
|---|---|---|
| CC(C)C(CN)[NH2+]C[S-] | 31.6 | 18.9 |
| C=NC(CN)C(C)C.S | 45.0 | 17.5 |
| C=C(NCS)C(C)C.N | 77.9 | 9.0 |
| C=N.CC(C)CNCS | 105.8 | 23.6 |

From CCC(F)(Cl)OBO

| product | barrier (kcal/mol) | reaction energy (kcal/mol) |
|---|---|---|
| CCC(=O)F.OBCl | 26.8 | 5.3 |
| CCC(=O)Cl.OBF | 28.0 | -4.0 |
| OB1CCC(F)(Cl)O1.[H][H] | 62.3 | 10.6 |
| C/C=C(/Cl)OBO.F | 67.1 | 21.4 |
| C/C=C(/F)Cl.OBO | 79.8 | 24.1 |